Computed reactant, transition state and product (gas phase, no zero-point energy; ±0.5 kcal/mol)

[BH3-]O/C(C)=[NH+]\c1ccc(F)cc1 → [BH3-]/[O+]=C(C)/N=C1\C=CC(F)=CC1 ([1,3] hydrogen shift)

Start (Å)
C -2.646 -1.204 -0.640
C -1.458 -0.396 -0.243
O -1.557 0.707 0.324
N -0.249 -0.906 -0.518
C 1.030 -0.377 -0.211
C 1.258 0.975 0.035
C 2.551 1.409 0.303
C 3.587 0.494 0.319
F 4.830 0.920 0.582
C 3.381 -0.851 0.071
C 2.090 -1.282 -0.193
H -3.279 -0.594 -1.279
H -2.364 -2.123 -1.147
H -3.226 -1.423 0.253
H -0.250 -1.819 -0.938
H 0.444 1.678 0.028
H 2.756 2.450 0.500
H 4.212 -1.539 0.096
H 1.905 -2.333 -0.376
B -2.989 1.367 0.684
H -2.690 2.388 1.237
H -3.541 1.523 -0.382
H -3.543 0.562 1.394

Saddle point (Å), 82.8 kcal/mol above the start
C -2.594 -1.193 -0.874
C -1.474 -0.424 -0.274
O -1.658 0.618 0.394
N -0.218 -0.860 -0.496
C 0.894 -0.266 0.048
C 1.196 1.079 0.329
C 2.529 1.424 0.315
C 3.546 0.468 0.094
F 4.809 0.915 0.082
C 3.291 -0.862 -0.046
C 1.921 -1.265 -0.019
H -3.160 -0.530 -1.526
H -2.221 -2.052 -1.420
H -3.276 -1.494 -0.080
H 0.927 -1.709 -0.853
H 0.417 1.815 0.439
H 2.828 2.457 0.432
H 4.097 -1.577 -0.093
H 1.698 -2.189 0.515
B -3.112 1.230 0.687
H -2.877 2.204 1.350
H -3.596 1.474 -0.395
H -3.710 0.364 1.286

Product (Å), 35.0 kcal/mol from the start
C -2.629 -0.664 -0.829
C -1.529 -0.424 0.140
O -1.639 0.343 1.108
N -0.383 -1.152 -0.006
C 0.781 -0.619 -0.128
C 1.007 0.811 -0.288
C 2.259 1.297 -0.380
C 3.406 0.416 -0.328
F 4.598 1.027 -0.409
C 3.311 -0.906 -0.218
C 1.966 -1.554 -0.136
H -2.918 0.294 -1.260
H -2.326 -1.371 -1.593
H -3.501 -1.025 -0.284
H 1.839 -2.239 -0.979
H 0.155 1.474 -0.303
H 2.441 2.357 -0.484
H 4.198 -1.521 -0.199
H 1.900 -2.179 0.757
B -2.982 1.195 1.394
H -2.709 1.823 2.377
H -3.132 1.868 0.398
H -3.857 0.376 1.546

Bond lengths, start to saddle to product (Å; atoms in order): N4–H15 1.00, 1.47, 2.66; C11–H15 2.51, 1.37, 1.09


B1C[C@H]2NC[C@@H]12 → BCC1C=CN1

Start (Å)
B 0.367 0.631 1.298
C -1.102 0.069 1.162
C -0.607 -0.639 -0.112
N -0.483 0.318 -1.245
C 0.996 0.253 -1.207
C 0.909 -0.383 0.198
H 0.883 1.496 1.931
H -1.238 -0.672 1.962
H -1.991 0.691 1.100
H -1.003 -1.622 -0.372
H -0.900 0.009 -2.110
H 1.490 1.219 -1.304
H 1.424 -0.441 -1.935
H 1.618 -1.167 0.446

Saddle point (Å), 23.9 kcal/mol above the start
B 0.524 0.749 0.789
C -1.026 0.290 0.916
C -0.746 -0.769 -0.151
N -0.465 0.011 -1.431
C 0.896 0.139 -0.938
C 0.787 -0.806 0.109
H 1.361 1.128 1.542
H -1.171 -0.207 1.875
H -1.854 0.966 0.717
H -1.384 -1.638 -0.280
H -0.429 -0.662 -2.192
H 0.655 1.506 -0.216
H 1.728 0.531 -1.504
H 1.489 -1.477 0.573

Product (Å), 3.0 kcal/mol from the start
B 0.071 1.452 1.200
C -0.793 0.163 1.039
C -0.438 -0.688 -0.163
N -0.235 0.140 -1.415
C 1.046 -0.479 -1.515
C 0.990 -1.148 -0.353
H -0.322 2.341 1.892
H -0.652 -0.423 1.959
H -1.858 0.409 1.030
H -1.166 -1.481 -0.340
H -0.881 -0.055 -2.173
H 1.143 1.545 0.695
H 1.769 -0.318 -2.300
H 1.690 -1.695 0.253

Changing bonds at start, saddle and product (Å; atoms numbered as listed): B1–C6 1.59, 1.72, 3.16; C5–H12 1.09, 1.56, 3.00; B1–H12 2.89, 1.26, 1.19


CC(C=O)CCS → C[C@H]1CCS[C@H]1O

Start (Å)
C -1.035 0.982 1.524
C -0.256 -0.021 0.667
C 1.172 -0.014 1.172
O 1.984 0.825 0.861
C -0.334 0.334 -0.815
C -0.113 -0.856 -1.738
S 1.405 -1.797 -1.421
H -0.949 0.753 2.586
H -2.090 0.964 1.257
H -0.650 1.987 1.359
H -0.660 -1.023 0.831
H 1.428 -0.790 1.914
H -1.321 0.750 -1.036
H 0.398 1.116 -1.025
H -0.908 -1.591 -1.605
H -0.127 -0.544 -2.780
H 2.259 -0.780 -1.585

Saddle point (Å), 35.1 kcal/mol above the start
C -0.739 1.090 1.532
C -0.364 -0.059 0.600
C 1.106 -0.378 0.785
O 1.991 0.513 0.441
C -0.589 0.286 -0.866
C -0.134 -0.892 -1.716
S 1.417 -1.551 -1.042
H -0.570 0.824 2.576
H -1.791 1.345 1.413
H -0.135 1.966 1.302
H -0.942 -0.951 0.856
H 1.343 -1.063 1.606
H -1.638 0.510 -1.059
H -0.003 1.173 -1.109
H -0.852 -1.711 -1.676
H 0.022 -0.626 -2.759
H 2.080 -0.183 -0.716

Product (Å), -11.6 kcal/mol from the start
C -0.640 1.094 1.492
C -0.378 -0.072 0.552
C 1.085 -0.503 0.532
O 1.897 0.651 0.399
C -0.717 0.216 -0.907
C -0.262 -0.994 -1.715
S 1.239 -1.628 -0.880
H -0.343 0.847 2.510
H -1.700 1.343 1.501
H -0.077 1.971 1.179
H -0.956 -0.942 0.877
H 1.364 -1.055 1.433
H -1.782 0.399 -1.044
H -0.173 1.107 -1.223
H -1.010 -1.784 -1.701
H -0.024 -0.751 -2.747
H 2.681 0.395 -0.090

Changing bonds at start, saddle and product (Å; atoms numbered as listed): S7–H17 1.34, 1.55, 2.61; C3–S7 3.16, 2.19, 1.81; O4–H17 2.94, 1.35, 0.96